Calculated start, saddle point and product (gas phase, electronic energies; machine-learned potential, ±2 kJ/mol)

COCCC(C)N → C/C=C/COC.N (loss of ammonia)

Start (Å)
C 0.619 -0.059 -0.779
C -0.482 0.796 -0.164
N 0.017 -1.117 -1.593
C 1.520 0.789 -1.658
C -1.531 -0.017 0.581
O -0.984 -0.969 1.476
C -0.385 -0.376 2.604
H 1.221 -0.474 0.038
H -0.994 1.342 -0.961
H -0.028 1.539 0.495
H -0.389 -1.822 -0.989
H 0.738 -1.585 -2.128
H 1.959 1.606 -1.088
H 0.947 1.208 -2.485
H 2.334 0.194 -2.074
H -2.121 -0.592 -0.130
H -2.211 0.652 1.121
H -1.095 0.272 3.130
H -0.081 -1.181 3.267
H 0.495 0.215 2.340

Saddle point (Å), 294 kJ/mol above the start
C 0.347 -0.496 -0.822
C -0.642 0.471 -0.237
N -0.403 -0.860 -2.148
C 1.706 0.071 -1.170
C -1.410 -0.053 0.931
O -0.630 -0.399 2.103
C -0.088 0.735 2.729
H 0.441 -1.433 -0.270
H -1.144 -0.063 -1.794
H -0.212 1.457 -0.066
H -0.767 -1.807 -2.178
H 0.113 -0.659 -3.001
H 2.241 0.289 -0.249
H 1.591 1.008 -1.717
H 2.313 -0.614 -1.763
H -1.914 -0.993 0.693
H -2.177 0.666 1.235
H -0.875 1.439 3.024
H 0.437 0.399 3.620
H 0.617 1.265 2.081

Product (Å), 64 kJ/mol from the start
C 0.222 0.246 -0.572
C 0.081 0.680 0.681
N -0.837 -1.587 -3.529
C 1.229 0.775 -1.539
C -0.953 0.141 1.620
O -0.411 -0.546 2.737
C 0.191 0.321 3.667
H -0.431 -0.537 -0.945
H -1.649 -1.247 -4.026
H 0.732 1.469 1.043
H -0.938 -2.591 -3.463
H -0.039 -1.417 -4.129
H 1.810 1.586 -1.103
H 0.741 1.143 -2.442
H 1.918 -0.012 -1.851
H -1.577 -0.582 1.098
H -1.598 0.953 1.982
H -0.515 1.088 4.004
H 0.495 -0.281 4.518
H 1.074 0.817 3.254

Bond lengths, start to saddle to product (Å; atoms in order): C1–N3 1.46, 1.57, 3.64; C2–H9 1.09, 1.72, 5.37; N3–H9 2.73, 1.14, 1.01